Loss of water, calculated (electronic energies, gas phase; closed-shell steps only; machine-learned potential, ±0.6 kcal/mol)

barrier in kcal/mol
CN[C@H](O)[C@@H](C)S → CN[C@@H]1S[C@@H]1C.O: 33.9
CNC(O)C(C)=C=O → C/N=C/C(C)=C=O.O: 49.7
CSC(C=N)CNCO → C=NCC(C=N)SC.O: 50.2
CO[C@]1(C)S[C@@H](O)N=N[C@@H]1C → COC1(C)SC=NN=C1C.O: 58.1
CSC(O)CNO → CSC(O)C=N.O: 63.0
C[C@]1(O)CCB2C[C@H]21 → CC1=CCB2CC21.O: 63.4
CSC(C)(S)CCO → C=CC(C)(S)SC.O: 72.0
C=C(SC)C(C)CO → C=C(C)C(=C)SC.O: 73.1
C=COC(CN)CO → C=COC(=C)CN.O: 76.9
CCC(O)(F)CC → C/C=C(/F)CC.O: 76.9